Calculated barriers (gas phase, electronic energies; relative to separate molecules; ±4 kJ/mol)

CC(C)(SS)[OH:1].[NH2+]=[CH:2][B-:3]1(Cl)C[CH2:4]1 → CC(C)(SS)[O:1][CH:2](N)[B:3](Cl)C[CH3:4] (two become one): broken O1–H5, B3–C4; formed O1–C2, H5–C4; Ea = 101 kJ/mol

C=C=NC[SH:2].N/C=C(/Cl)N=[NH:1] → C=C=NC[S-:2].[NH2+]=C/C(Cl)=N/[NH2:1] (hydrogen transfer between molecules): broken S2–H3; formed N1–H3; Ea = 73 kJ/mol